Isomers by computed energy, kcal/mol (gas phase, no zero-point energy; best shapes found; from a machine-learned potential, ±0.6 kcal/mol)

CC1=CCC(N)(N)O1  0
CC(=O)/C=C/C(N)N  9
C=C(O)/C=C/C(N)N  20
CC1=CC(C(N)N)O1  33
CC(O)=C=CC(N)N  35
NC(N)CC1CC1=O  36

---

CC(=O)/C(F)=C1\CC=C1Br  0
C#CC1=C(F)C(C)(Br)OC1  7
C#CC1(Br)COC(C)=C1F  15
C=C1OC[C@]2(Br)C(=C)[C@]12F  21